Addition, calculated (gas phase, electronic energies; relative to the pair in contact; closed-shell steps only; from a machine-learned potential)

barrier in kcal/mol
- O=CC1C=CCC1.[OH-] → O=C[C@@H]1[CH-][C@@H](O)CC1: 14.8 ± 0.3
- C=[NH2+].OB(O)C1C=CCC1 → [NH3+]C[C@@H]1C=CC[C@@H]1B(O)O: 13.6 ± 0.7
- CC(=O)OC1C=CCC1.O=[N+]=O → CC(=O)O[C@@H]1CC=C[C@@H]1[N+](=O)O: 2.5 ± 0.9
- C#CC1C=CCC1.C[O-] → [CH-]=C(OC)C1C=CCC1: 11.5 ± 0.5
- C=[NH2+].OC1C=CCC1 → [NH3+]CC1C=C(O)CC1: 11.7 ± 0.6
- C1=CC(C2CC2)CC1.[OH-] → O[C@@H]1[CH-]CC[C@H]1C1CC1: 18.2 ± 0.4
- CC(C)C1C=CCC1.[OH-] → CC(C)[C@@H]1[CH-][C@@H](O)CC1: 19.8 ± 0.4
- C1=CCCC1.CC#[O+] → CC(=[OH+])C1C=CCC1: 3.1 ± 0.3
- C1=CC(C2CC2)CC1.C=[NH2+] → C=[NH+][C@@H]1CCC[C@H]1C1CC1: 24.4 ± 0.7
- ClC1C=CCC1.[OH-] → O[C@@H]1[CH-]CC[C@H]1Cl: 12.7 ± 0.5
- C=[NH2+].CSC1C=CCC1 → C=[NH+][C@@H]1CC[C@H](SC)C1: 40.0 ± 0.6
- C=[NH2+].Clc1ccc(C2C=CCC2)cc1 → C=[NH+][C@@H]1CC[C@H](c2ccc(Cl)cc2)C1: 27.3 ± 1.0
- C=[O+]C.SC1C=CCC1 → C[OH+]C[C@@H]1C=CC[C@@H]1S: 6.2 ± 0.6
- CC#[O+].[SiH3]C1C=CCC1 → C/C=[O+]/C1C=C([SiH3])CC1: 1.5 ± 0.6
- CC#[O+].COCC1C=CCC1 → COC[C@@H]1CC=C[C@H]1C(C)=[OH+]: 2.8 ± 0.4
- C=[NH2+].CC1C=CCC1 → C[C@@H]1CC=C[C@@H]1C[NH3+]: 10.3 ± 0.6
- CC(C)C1C=CCC1.[OH-] → CC(C)[C@@H]1CC[CH-][C@H]1O: 17.9 ± 0.4
- C=[NH2+].CC1C=CCC1 → CC1=CC(C[NH3+])CC1: 8.4 ± 0.6
- C=[O+]C.FC(F)(F)OC1C=CCC1 → C[O+](C)C1C=C(OC(F)(F)F)CC1: 15.8 ± 0.9
- CC#[O+].FCC1C=CCC1 → C/C=[O+]/C1C=C(CF)CC1: 13.3 ± 0.7
- CC#[O+].FC(F)(F)C1C=CCC1 → CC(=[OH+])C1(C(F)(F)F)C=CCC1: 56.3 ± 0.8
- C1=CC(C2CC2)CC1.[OH-] → O[C@@H]1[CH-]CC[C@@H]1C1CC1: 22.9 ± 0.4
- CC#[O+].O=C(O)CC1C=CCC1 → CC(=[OH+])[C@@H]1C=CC[C@H]1CC(=O)O: 2.3 ± 0.5
- CC#CC1C=CCC1.[OH-] → C/[C-]=C(\O)C1C=CCC1: 13.1 ± 0.4
- C=[O+]C.FC(F)(F)OC1C=CCC1 → C[OH+]C[C@@H]1C=CC[C@@H]1OC(F)(F)F: 6.7 ± 0.9